[3,3] sigmatropic shift, calculated (gas phase, no zero-point energy; closed-shell steps only; from a machine-learned potential)

reaction energy, barrier in kJ/mol
- C=C=C(CCO)O/C(Br)=C/C → CC(CC#CCCO)C(=O)Br: -134 ± 3, 96 ± 3
- CC(=O)C1(F)CCOC=CS1 → CC1=C(F)CCOC(C=S)O1: 68 ± 3, 173 ± 3
- C=CC(CO)CC=O → C=COC/C=C/CO: 71 ± 1, 206 ± 1
- CC(=O)C(C)(O)N1C=CC1 → C/C(O)=C(\C)OC1C=NC1: 60 ± 3, 217 ± 3
- C#C/C(=N\C)C(S)(C#N)NC → CN=C=C=CN=C=C(S)NC: 146 ± 3, 223 ± 3
- CC(=O)C(C)(O)N1C=CC1 → C/C(O)=C(/C)OC1C=NC1: 75 ± 3, 237 ± 3